Loss of methylamine, calculated reaction energy and barrier (electronic energies, gas phase; products apart; closed-shell steps only)

(reaction energy, barrier; kcal/mol)
C=C/C(=C/P)ONC>>C=CC(=O)C=P.CN  -27.1 ± 0.6  28.7 ± 2.1
CCCC(N)(CN)C(C)(C)S>>CCCC(=N)C(C)(C)S.CN  +12.4 ± 0.8  95.7 ± 0.8
C=C(CO)C(N)OC>>C=C(C=O)CO.CN  +5.8 ± 0.6  71.1 ± 0.6
CNC/C(=C\O)C(C)N>>C=C(C=O)C(C)N.CN  +12.8 ± 0.6  32.7 ± 0.6
CCS[C@](F)(CC)[C@@H](C)NC>>C=CC(F)(CC)SCC.CN  +18.2 ± 0.8  69.3 ± 0.8
CNC(C)(N)CN(C)C>>CC(=N)CN(C)C.CN  +12.2 ± 0.6  55.2 ± 0.6
CNC(CO)NN>>CN.N/N=C/CO  +11.3 ± 0.5  56.5 ± 0.5